Computed activation energies (gas phase, electronic energies; closed-shell steps only; machine-learned potential)

reaction, barrier (kcal/mol)
N#CCC(=N)N=C=O>>N#CCC#N.N#CO,42.9 ± 0.6
N#CCC(=N)N=C=O>>C=C=N.N#CN=C=O,60.8 ± 0.6
N#CCC(=N)N=C=O>>N#CCC#N.N=C=O,64.5 ± 0.6
N#CCC(=N)N=C=O>>N#CC=C=N.N=C=O,67.5 ± 0.6
N#CCC(=N)N=C=O>>N=C(N=C=O)C1C=N1,82.7 ± 2.1
N#CCC(=N)N=C=O>>N#CC1N/C1=N/C=O,86.4 ± 0.6
CC[C@H](C[C@H](C)O)C(C)=C=O>>CC[C@@H]1C[C@H](C)O[C@H]1C.[C-]#[O+],64.2 ± 0.4
CC[C@H](C[C@H](C)O)C(C)=C=O>>C/C(C=O)=C/CC(C)O.C=C,68.3 ± 0.5
CC[C@H](C[C@H](C)O)C(C)=C=O>>CC#CO.CC/C=C/C(C)O,69.3 ± 0.4
CC[C@H](C[C@H](C)O)C(C)=C=O>>C=CCC(CC)C(C)=C=O.O,69.7 ± 0.5
CC[C@H](C[C@H](C)O)C(C)=C=O>>CC[C@]1(C[C@H](C)O)C(=O)[C@@H]1C,70.2 ± 0.5
CC[C@H](C[C@H](C)O)C(C)=C=O>>C.CCC(CC=O)C(C)=C=O,90.7 ± 0.5
CC[C@H](C[C@H](C)O)C(C)=C=O>>CC=O.CCC(C)C(C)=C=O,90.7 ± 0.5
C=CCC(N)(Cl)C/C(C)=C\C>>C=C/C=C(\N)C/C(C)=C\C.Cl,20.3 ± 0.8
C=CCC(N)(Cl)C/C(C)=C\C>>C=C(C)CC.C=CCC(=N)Cl,56.8 ± 0.8
C=CCC(N)(Cl)C/C(C)=C\C>>C/C=C(/C)CC(=N)Cl.C=CC,57.0 ± 0.8
C=CCC(N)(Cl)C/C(C)=C\C>>C=C1C[C@](N)(Cl)C[C@H](C)[C@@H]1C,105.7 ± 0.8
C=C(C)C1(C)SS1>>C=C(C)C(C)=S=S,35.2 ± 2.1